Calculated barriers (electronic energies, gas phase; relative to separate molecules; closed-shell steps only; machine-learned potential)

reaction, barrier (kJ/mol)
C=N/C(O)=C/Br.CC1CC=NP1>>C[C@@H]1C[C@@H]2[C@H](Br)C(O)=NCN2P1  54 ± 4
C=N/C(O)=C/Br.CC1CC=NP1>>C=NC(=O)CBr.CC1CC=[NH+][P-]1  95 ± 4
C=N/C(O)=C/Br.CC1CC=NP1>>C[C@@H]1C[C@@H](CN/C(O)=C/Br)N=P1  101 ± 4
C=N/C(O)=C/Br.CC1CC=NP1>>CC1CC=NP1C/N=C(/O)CBr  124 ± 4
C=N/C(O)=C/Br.CC1CC=NP1>>C=N[C@@](O)(CBr)[C@]1(C)CC=NP1  358 ± 4
CO[C@@H]1C[C@H]1N.NCC1C=C1>>CO[C@H]1[C@H](N)[C@H]1[C@H]1C[C@@H]1CN  317 ± 3
C[SiH2][C@@H](F)[C@@H]1CN1C>>C[SiH2]N(C)C/C=C/F  140 ± 2
C[SiH2][C@@H](F)[C@@H]1CN1C>>CNC/C=C(\F)[SiH2]C  268 ± 2
C[SiH2][C@@H](F)[C@@H]1CN1C>>C[SiH2]/C=C1/CN1C.F  278 ± 2
C[SiH2][C@@H](F)[C@@H]1CN1C>>C=N[C@@H](C)[C@H](F)[SiH2]C  285 ± 9
C[SiH2][C@@H](F)[C@@H]1CN1C>>C/[SiH]=C/C1CN1C.F  305 ± 2
C=C(N)O/C(C)=C\O>>C=C=CO.CC(N)=O  203 ± 2
C=C(N)O/C(C)=C\O>>C=C=N.CC(=O)CO  209 ± 2
C=C(N)O/C(C)=C\O>>C/C(O)=C/O.C=C=N  241 ± 2
C=C(N)O/C(C)=C\O>>C#CN.CC(=O)CO  249 ± 2